Easiest reactions found, calculated (gas phase, no zero-point energy; reactants and products apart; machine-learned potential, ±0.5 kcal/mol)

Reactant: N.O/C=C/CCO
Product: N.O=CCCCO
Barrier: 31.6 kcal/mol
Reaction energy: -9.3 kcal/mol

Reactant: N.O/C=C/CCO
Product: N/C=C/CCO.O
Barrier: 58.5 kcal/mol
Reaction energy: -5.1 kcal/mol

Reactant: N.O/C=C/CCO
Product: NC(O)CCCO
Barrier: 60.3 kcal/mol
Reaction energy: -18.2 kcal/mol

* * *

Reactant: CNC.O/C=C\[SiH3]
Product: CN(C)C(O)C[SiH3]
Barrier: 38.8 kcal/mol
Reaction energy: -20.4 kcal/mol

Reactant: CNC.O/C=C\[SiH3]
Product: C=CO.CN(C)[SiH3]
Barrier: 39.0 kcal/mol
Reaction energy: -8.7 kcal/mol

Reactant: CNC.O/C=C\[SiH3]
Product: CN(C)C([SiH3])CO
Barrier: 57.8 kcal/mol
Reaction energy: -11.4 kcal/mol

Reactant: CNC.O/C=C\[SiH3]
Product: CNC[SiH2]/C=C\O.[H][H]
Barrier: 62.5 kcal/mol
Reaction energy: 2.2 kcal/mol